Calculated reactions (electronic energies, gas phase; closed-shell steps only)

**C#CCCC(C#N)C=C**

| product | barrier (kcal/mol) |
|---|---|
| C=C1CC=C(C#N)CC1 | 79.7 ± 2.1 |

**C=CCC(C#N)C(F)(F)F**

| product | barrier (kcal/mol) |
|---|---|
| C=CCN=C=CC(F)(F)F | 50.7 ± 0.7 |
| C[C@@H]1C[C@]1(C#N)C(F)(F)F | 70.3 ± 0.7 |
| C=CCC(C#N)=C(F)F.F | 73.2 ± 0.7 |
| C=C.C=C(C#N)C(F)(F)F | 73.5 ± 0.7 |
| C=C=C.N=C=CC(F)(F)F | 82.7 ± 0.7 |
| C=CCC(=C=N)C(F)(F)F | 90.9 ± 0.7 |
| C/C=C\C(C#N)C(F)(F)F | 94.9 ± 2.1 |
| C=C[C@@H]1C(=N)[C@H]1C(F)(F)F | 109.5 ± 0.7 |

**CC(=O)NC(C#N)COC(C)=O**

| product | barrier (kcal/mol) |
|---|---|
| CC(=O)OCC(C#N)/N=C(\C)O | 48.2 ± 0.9 |
| C=C(C#N)NC(C)=O.CC(=O)O | 70.1 ± 0.8 |
| C=C=O.CC(=O)NC(C#N)CO | 77.7 ± 0.8 |
| C.CC(=O)OCC(C#N)N=C=O | 86.3 ± 0.8 |
| C=C1NC(COC(C)=O)C(=N)O1 | 87.5 ± 0.8 |

**CSC(C#N)CN**

| product | barrier (kcal/mol) |
|---|---|
| C=C(C#N)SC.N | 53.4 ± 0.5 |
| C=N.CSC=C=N | 56.3 ± 0.5 |
| C=S.N=C=CCN | 56.5 ± 0.5 |
| CSCC(N)C#N | 86.2 ± 0.5 |
| CSC1CNC1=N | 87.7 ± 0.5 |

**C#CCC(C#N)C#N**

| product | barrier (kcal/mol) |
|---|---|
| C=C=CN=C=CC#N | 48.8 ± 0.6 |
| C=C1CC1(C#N)C#N | 80.8 ± 0.6 |
| N#CC1CC#CC1=N | 93.1 ± 0.6 |
| C#C/C=N\C=C\C#N | 95.0 ± 0.6 |
| C#C/C=N\C=C/C#N | 95.8 ± 0.6 |
| N#CC1=C=NC=CC1 | 99.7 ± 2.1 |

**C#CCCC(C#N)CC#N**

| product | barrier (kcal/mol) |
|---|---|
| C#CC=C.N#CCC=C=N | 71.1 ± 0.7 |
| N#CC1CC=C=CC(=N)C1 | 86.8 ± 0.7 |
| C#CCCC(C#N)C=C=N | 94.0 ± 0.7 |
| N#CCC1CC=C=CC1=N | 107.2 ± 0.7 |